Loss of hydrogen sulfide: 12 computed examples (gas phase, electronic energies; products apart; closed-shell steps only; machine-learned potential)

(reaction energy, barrier; kJ/mol)
CCSCC(S)(CC)CF → CCSC/C(=C\F)CC.S: 75 ± 3, 286 ± 3
FCN1CC=CCC1S → FCN1C=CC=CC1.S: 57 ± 3, 200 ± 3
O=C1NC1(S)CO → O=C1N=C1CO.S: 84 ± 2, 249 ± 2
CC[SiH2]/C(N)=C(\N)S → CC[SiH2]C(N)=C=N.S: 124 ± 2, 230 ± 3
CSC(C)(S)CN → CS/C(C)=C/N.S: 65 ± 2, 298 ± 9
CCSCC(S)(CC)CF → C/C=C(\CF)CSCC.S: 86 ± 3, 286 ± 3
SC1(CCCl)CC1 → ClCC=C1CC1.S: 135 ± 2, 352 ± 2
O/N=C1\CC(S)CO1 → O/N=C1\C=CCO1.S: 74 ± 2, 298 ± 2
CC#C/C(=C/C)N(C)S → C=C/C(C#CC)=N/C.S: 26 ± 3, 184 ± 9
C=CC(C)(S)/N=C\Cl → C=CC(=C)/N=C\Cl.S: 60 ± 2, 224 ± 9
C[C@H]1N[C@H](F)[C@@H]1NS → C[C@H]1N[C@H](F)C1=N.S: 30 ± 2, 282 ± 9
C=C1[C@H](C)CO[C@]1(P)S → C=C1C(=P)OCC1C.S: 52 ± 3, 185 ± 3